Calculated reaction energies (gas phase, no zero-point energy; products apart; machine-learned potential, ±0.6 kcal/mol)

Reactant: C=NC(C)(O)CC(C)=N
Product: C=C(C)N.C=NC(C)=O
Reaction energy: 12.5 kcal/mol

Reactant: C=NC(C)(O)CC(C)=N
Product: C=N/C(C)=C/C(C)=N.O
Reaction energy: 16.0 kcal/mol

Reactant: C=NC(C)(O)CC(C)=N
Product: C=NC(=C)CC(C)=N.O
Reaction energy: 18.0 kcal/mol

Reactant: C=NC(C)(O)CC(C)=N
Product: C=NC(C)(O)CC(=C)N
Reaction energy: 3.0 kcal/mol

Reactant: C=NC(C)(O)CC(C)=N
Product: C[C@H]1C[C@](C)(O)N=CN1
Reaction energy: -22.1 kcal/mol

Reactant: C=NC(C)(O)CC(C)=N
Product: C=N.CC(=N)CC(C)=O
Reaction energy: 12.6 kcal/mol

Reactant: C=NC(C)(O)CC(C)=N
Product: C=NC(C)=O.CC(C)=N
Reaction energy: 8.7 kcal/mol

Reactant: C=NC(C)(O)CC(C)=N
Product: C.C=NC(=O)CC(C)=N
Reaction energy: 7.5 kcal/mol